Loss of ammonia, calculated reaction energy and barrier (gas phase, no zero-point energy; products apart; closed-shell steps only; ±0.6 kcal/mol)

(reaction energy, barrier; kcal/mol)
CO/C(NN)=C(/N)F>>COC(=N)C(=N)F.N  -32.9  37.4
C[C@@H]([C@H](N)F)[C@@](C)(N)O>>CC(=O)[C@@H](C)[C@H](N)F.N  8.7  43.4
CNC1=C(S)C(CN)CC1>>C=C1CCC(NC)=C1S.N  7.9  67.4
C=C1O[C@@H](C)C[C@H]1N>>C=C1C=CC(C)O1.N  11.2  69.1
NCC1CC=C=CC1>>C=C1CC=C=CC1.N  12.3  74.3
C=N[C@@](C)(N)[C@@H](C)N>>C=NC(=C)C(C)N.N  19.2  80.5